[R]C=C=C with vinyl alcohol (addition): computed barriers for 5 substituents R (gas phase, electronic energies; relative to separate molecules; lowest routes found)

R = trifluoromethoxy: C=C=COC(F)(F)F.C=CO → CC(O)CC#COC(F)(F)F

R,barrier / kJ/mol,reaction energy / kJ/mol
allyl,153 ± 2,-113 ± 2
chloro,164 ± 2,-87 ± 2
trifluoromethoxy,171 ± 3,-67 ± 3
fluoro,175 ± 2,-56 ± 2
formyl,176 ± 1,-88 ± 1